Calculated reaction energies (electronic energies, gas phase; relative to separate molecules; products apart, ions in contact; closed-shell steps only)

reaction, reaction energy (kcal/mol)
C=NP.ON1C=CC1>>CN(P)C1C=CN1O,-24.2 ± 0.6
C=NP.ON1C=CC1>>PNCON1C=CC1,-23.3 ± 0.6
C=C=NOC1=C(F)CCO1>>C=C=NC1(F)CCOC1=O,-74.3 ± 0.7
C=CCC(O)=S.OC1=NC(O)C1>>C=CC[C@@](O)(S)OC1=N[C@@H](O)C1,-2.5 ± 0.8
C=CCC(O)=S.OC1=NC(O)C1>>OC(=S)CCCC1(O)CC(O)=N1,-29.8 ± 0.8
C=CCC(O)=S.OC1=NC(O)C1>>C[C@@H](CC(O)=S)[C@]1(O)CC(O)=N1,-30.4 ± 0.8
C=CCC(O)=S.OC1=NC(O)C1>>OC(=S)CCCOC1CC(O)=N1,-17.5 ± 0.8
CC[C@@H]1C=C(C)O[C@H]1C>>CCC(=CC(C)=O)CC,0.0 ± 0.4
CC[C@@H]1C=C(C)O[C@H]1C>>C/C=C(/CC)CC(C)=O,1.8 ± 0.4
CC[C@@H]1C=C(C)O[C@H]1C>>C=C.C[C@@H]1C=C[C@H](C)O1,32.9 ± 0.4
CC[C@@H]1C=C(C)O[C@H]1C>>CCC1CC(C)=[O+][C-]1C,47.6 ± 2.0
CC[C@@H]1C=C(C)O[C@H]1C>>C=CC(CC)CC(C)=O,4.5 ± 0.4
CC[C@@H]1C=C(C)O[C@H]1C>>CCC1=C[C-](C)[OH+]C1C,78.1 ± 0.4
CNCC(C)C[SiH3]>>CC(C)CN(C)[SiH3],-11.3 ± 0.5
CNCC(C)C[SiH3]>>C=C(C)C[SiH3].CN,16.9 ± 0.5
CNCC(C)C[SiH3]>>C=C(C)CNC.[SiH4],30.0 ± 0.5
CNCC(C)C[SiH3]>>C.CC1CN[SiH2]C1,-22.4 ± 0.5
CNCC(C)C[SiH3]>>C=N.CC(C)C[SiH3],16.4 ± 0.5
CC(=N)C1[C@@H](C)[C@@H]1C>>C=CC(C)/C=C(/C)N,-0.8 ± 0.6
CC(=N)C1[C@@H](C)[C@@H]1C>>C.C[C@@H]1C(C#N)[C@H]1C,3.5 ± 0.6
C[C@@H]1CNN2S[C@]12O>>CC1CN[N+]([S-])=C1O,-11.2 ± 0.6
C[C@@H]1CNN2S[C@]12O>>CC1CN[NH+]([S-])C1=O,0.0 ± 0.6
C[C@@H]1CNN2S[C@]12O>>C[C@@H]1CN=N[C@]1(O)S,-15.4 ± 0.6
CC(C)=CN=O.CO/C=C/S>>CC(C)=C[NH+]=O.CO/C=C/[S-],-0.5 ± 0.8
CC(C)=CN=O.CO/C=C/S>>CO[C@@H](C=S)[C@H](N=O)C(C)C,-15.7 ± 0.8
CC(C)=CN=O.CO/C=C/S>>C=C(C)[C@@H](N=O)[C@H](CS)OC,-15.9 ± 0.8